Isomers by computed energy, kcal/mol (gas phase, electronic energies; best shapes found)

| isomer | energy |
|---|---|
| C=N[C@@](C)(NC)[C@H](C)CCC | 0.0 |
| CCCC(C)C1(C)N(C)N1C | 23.6 ± 0.8 |
| CCCC(C)/C(C)=[N+](\C)[N-]C | 36.7 ± 0.8 |

| isomer | energy |
|---|---|
| CCC#CC1(C)CCNC1 | 0.0 |
| CC/C=C1/[C@@H]2CNC[C@]12C | 2.5 ± 0.7 |
| C=NCC(C)(C)C#CCC | 10.9 ± 0.7 |
| C=NCCC(C)C#CCC | 11.5 ± 0.7 |

| isomer | energy |
|---|---|
| N#CCC1C(=O)Nc2occc21 | 0.0 |
| C#C[C@@H]1C(=O)NC(=O)[C@@H]1CC#N | 4.8 ± 0.9 |
| C=C=CC(CC#N)C(=O)N=C=O | 20.1 ± 0.9 |
| C#C[C@@H]1C(O)=NC(=O)[C@@H]1CC#N | 20.2 ± 0.9 |
| C#CCC(CC#N)C(=O)N=C=O | 20.7 ± 0.9 |
| C#CC(CCC#N)C(=O)N=C=O | 22.8 ± 0.9 |
| N#CC/C=C1/NC(=O)C=C=CO1 | 51.2 ± 0.9 |
| C#CC1=C([O-])NC(=O)C1CC#[NH+] | 75.0 ± 2.2 |

| isomer | energy |
|---|---|
| C=C[C@@H]1C(=O)NC(=O)[C@@H]1C | 0.0 |
| C[C@H]1C(=O)N=C2OCC[C@H]21 | 13.6 ± 0.7 |
| C=C[C@@H]1C(=O)N=C(O)[C@@H]1C | 16.2 ± 0.7 |
| C/C=C\C(C)C(=O)N=C=O | 16.4 ± 0.7 |
| C=CC1=C(O)NC(=O)C1C | 16.7 ± 0.7 |
| C=CCC(C)C(=O)N=C=O | 17.2 ± 0.7 |
| C=C[C@@H]1C(=O)OC(=N)[C@@H]1C | 17.5 ± 0.7 |
| C=CC(C(N)=O)C(C)=C=O | 33.9 ± 0.7 |

| isomer | energy |
|---|---|
| CC(=O)O[C@@H]1C(=O)NC(=O)[C@@H]1B(O)O | 0.0 |
| CC(=O)O[C@@H]1C(=O)N=C(O)[C@@H]1B(O)O | 18.9 ± 1.0 |
| CC(=O)OC(CB(O)O)C(=O)N=C=O | 21.9 ± 1.0 |

| isomer | energy |
|---|---|
| C=C[C@@H]1C(=O)NC(=O)[C@H]1SC | 0.0 |
| C=C[C@@H]1C(O)=NC(=O)[C@H]1SC | 16.0 ± 0.8 |
| C=CC1=C(O)NC(=O)C1SC | 16.9 ± 0.8 |
| CS[C@@H]1C(=O)N[C@H]2OCC=C12 | 21.1 ± 0.8 |
| C=CC(=C=O)C(SC)C(N)=O | 25.3 ± 0.8 |
| CS/C=C1\NC(=O)C=CCO1 | 31.2 ± 0.8 |

| isomer | energy |
|---|---|
| CC1C(F)=CC(=O)N1N | 0.0 |
| C[C@@H]1NN[C@@]1(F)C=C=O | 39.6 ± 0.6 |
| CC(NN)C(F)=C=C=O | 46.3 ± 0.6 |
| CC1C(F)=C=C(O)N1N | 53.6 ± 0.6 |
| C/C(N[NH3+])=C(\F)C#C[O-] | 73.0 ± 0.7 |

| isomer | energy |
|---|---|
| CC(C)[C@@H]1C(=O)NC(=O)[C@@H]1CF | 0.0 |
| CC(C)C(CCF)C(=O)N=C=O | 16.6 ± 0.8 |
| CC(C)[C@@H]1C(=O)N=C(O)[C@@H]1CF | 16.7 ± 0.8 |
| CC(C)CC(CF)C(=O)N=C=O | 17.5 ± 0.8 |

| isomer | energy |
|---|---|
| C/C(F)=[NH+]\[N-]C(=N)/N=C\Cl | 0.0 |
| CC1(F)NN1C(=N)/N=C\Cl | 1.8 ± 0.7 |
| CC1(F)[N-]N1C(N)=[N+]=CCl | 23.4 ± 0.7 |

| isomer | energy |
|---|---|
| CC1(F)CCC(CBr)=NCN1 | 0.0 |
| C=N/C(=C/Br)CCC(C)(N)F | 16.4 ± 0.8 |
| C/C(F)=C/C/C(CBr)=N\CN | 21.5 ± 0.8 |
| CC1(F)CC=C(CBr)[N-]C[NH2+]1 | 45.8 ± 0.8 |